Computed reactions, easiest found (gas phase, electronic energies; reactants and products apart; closed-shell steps only)

reaction, barrier, reaction energy (kcal/mol)
C#C[C@H]1C[C@H]1C.OC(CF)CF>>C=C(OC(CF)CF)[C@H]1C[C@H]1C  53.1 ± 0.8  -30.1 ± 0.8
C#C[C@H]1C[C@H]1C.OC(CF)CF>>C[C@@H]1C[C@@H]1/C=C/OC(CF)CF  57.7 ± 0.8  -26.4 ± 0.8
CC1(C)C=NCO1>>C=NC(C)C(C)=O  66.4 ± 0.5  4.6 ± 0.5
CC1(C)C=NCO1>>[CH]/N=C\C(C)(C)O  67.0 ± 0.5  43.3 ± 0.5
CC1(C)C=NCO1>>C=C(C)/C=N\CO  68.4 ± 0.5  18.2 ± 0.5
CC1(C)C=NCO1>>C.Cc1cnco1  69.1 ± 0.5  -0.7 ± 0.5
CC1(C)C=NCO1>>CC1(C)[CH-][NH+]=CO1  73.2 ± 0.5  41.6 ± 0.5
CC1(C)C=NCO1>>[C-]#[N+]COC(C)C  76.0 ± 0.5  22.9 ± 0.5
C=C(C)C/C(C)=C/C=N/C>>C=C1C[C@H](C)C[C@H]1/C=N/C  69.5 ± 2.1  -10.4 ± 0.7
CCC/C(=C/O)C(C)C>>C=C.C=C(CO)C(C)C  62.8 ± 0.4  29.0 ± 0.4
CCC/C(=C/O)C(C)C>>C.C/C=C(/C=O)CCC  63.0 ± 0.4  4.7 ± 0.4
CCC/C(=C/O)C(C)C>>C.C/C=C(\C=O)CCC  66.2 ± 0.4  7.5 ± 0.4
CCC/C(=C/O)C(C)C>>CCCC(C=O)C(C)C  68.0 ± 0.4  -8.8 ± 0.4
CCC(O)OCF>>CCC=O.OCF  48.8 ± 0.5  16.0 ± 0.5
CCC(O)OCF>>C/C=C/O.OCF  64.7 ± 0.5  24.7 ± 0.5
CCC(O)OCF>>C/C=C/OCF.O  74.9 ± 0.5  20.6 ± 0.5
CCC(O)OCF>>CC.O=COCF  85.9 ± 0.5  5.4 ± 0.5
CN1NC[C@](C)(F)[C@@H]1N>>CNNCC(C)(F)C=N  55.5 ± 0.6  14.6 ± 0.6
CN1NC[C@](C)(F)[C@@H]1N>>C=C1CNN(C)C1N.F  63.6 ± 0.6  18.2 ± 0.6
CN1NC[C@](C)(F)[C@@H]1N>>CC1=CNN(C)C1N.F  63.7 ± 0.6  12.2 ± 0.7
CN1NC[C@](C)(F)[C@@H]1N>>C=N[C@@H](N)[C@@](C)(F)CN  68.2 ± 0.7  -10.3 ± 0.7
CN1NC[C@](C)(F)[C@@H]1N>>C[NH+]1N[CH-]C(C)(F)C1N  71.8 ± 0.6  66.7 ± 0.6
CN1NC[C@](C)(F)[C@@H]1N>>CC1=C(N)N(C)NC1.F  75.2 ± 0.6  11.4 ± 0.6
CN1NC[C@](C)(F)[C@@H]1N>>CC(F)CNN(C)C=N  96.2 ± 0.6  9.9 ± 0.6
CN1NC[C@](C)(F)[C@@H]1N>>C=NN(C)[C@@H](N)[C@@H](C)F  114.5 ± 0.6  10.0 ± 0.6
C=C(BC)NO.N#C[C@H]1O[C@@H]1F>>CB/C(CC(=N)[C@H]1O[C@@H]1F)=N\O  20.6 ± 0.9  -19.9 ± 0.8
C=C(BC)NO.N#C[C@H]1O[C@@H]1F>>CBC(=N)C/N=C(\O)[C@H]1O[C@@H]1F  48.0 ± 0.9  -52.2 ± 0.8
C=C(BC)NO.N#C[C@H]1O[C@@H]1F>>C=C(BC)NOC(=N)[C@H]1O[C@@H]1F  53.5 ± 0.8  -16.6 ± 0.8
C=CC(C)(NC)ONC>>C=CC(C)(O)NC.C=N  58.0 ± 0.6  -16.1 ± 0.6
CC/C(NS)=C1/NS1>>CC/C(=[NH+]\S)C(=N)[S-]  15.8 ± 2.1  -25.2 ± 0.6
CC/C(NS)=C1/NS1>>CC/C([NH+]=S)=C(/N)[S-]  16.2 ± 2.1  -46.6 ± 0.6
CC/C(NS)=C1/NS1>>CCC1(NS)SC1=N  17.5 ± 2.1  -28.0 ± 0.6
CC/C(NS)=C1/NS1>>CCC1=C([S-])N[SH+]N1  21.5 ± 0.7  7.4 ± 0.7
CC/C(NS)=C1/NS1>>CCC(=N)C1=NS1.S  36.7 ± 0.6  -3.4 ± 0.6
C#CC(C#CC)SC>>C=C=CC#CC.C=S  41.2 ± 0.6  20.3 ± 0.6
C#CC(C#CC)SC>>C#CC=C=CC.C=S  42.6 ± 0.6  23.2 ± 0.6
C#CC(C#CC)SC>>C#CC=C=C(C)SC  53.7 ± 2.1  -6.7 ± 0.6
N=CC(=O)ON>>N=CC(=O)[NH2+][O-]  39.3 ± 0.4  34.9 ± 0.4
N=CC(=O)ON>>N=C=C(O)ON  76.9 ± 0.5  42.3 ± 0.5
COC(Cl)(CN)N=O>>COC(Cl)(C=[NH2+])N[O-]  42.1 ± 0.6  28.6 ± 2.1
COC(Cl)(CN)N=O>>C=O.NC/C(Cl)=N/O  48.3 ± 2.1  -2.8 ± 0.6
COC(Cl)(CN)N=O>>CO/C(=C/N)N=O.Cl  48.8 ± 2.1  8.1 ± 0.6
COC(Cl)(CN)N=O>>CN=O.NCC(=O)Cl  52.3 ± 0.6  -4.0 ± 0.6